Computed activation energies (gas phase, no zero-point energy; relative to separate molecules; closed-shell steps only; ±0.8 kcal/mol)

reaction, barrier (kcal/mol)
C=CN(C)C.c1ccccc1>>CN(C)[C@H]1C[C@@H]2C=C[C@H]1C=C2,42
CCN(C)N(C)[C@H]1CC[C@H]1O>>CCC(C=O)N(C)N(C)CC,79